Calculated reaction path (gas phase, no zero-point energy; machine-learned potential, ±3 kJ/mol)

CC[C@]1([C@H](C)Br)NCCO1 → Br.C=CC1(CC)NCCO1 (loss of hydrogen bromide)

Reactant (Å):
C 1.11 -2.41 -0.21
C 1.06 -1.06 -0.90
C 0.26 0.01 -0.16
C 0.73 0.25 1.28
C -0.04 1.32 2.01
Br 2.64 0.69 1.33
N -1.17 -0.35 -0.11
C -1.90 0.80 -0.66
C -0.87 1.44 -1.57
O 0.35 1.24 -0.88
H 0.11 -2.78 0.03
H 1.58 -3.15 -0.86
H 1.69 -2.37 0.71
H 0.62 -1.15 -1.89
H 2.07 -0.67 -1.04
H 0.66 -0.70 1.81
H -1.09 1.05 2.04
H 0.07 2.28 1.51
H 0.33 1.42 3.03
H -1.32 -1.15 -0.71
H -2.18 1.48 0.14
H -2.80 0.47 -1.17
H -1.00 2.51 -1.72
H -0.85 0.94 -2.55

Transition state (Å), 221 kJ/mol above it:
C 1.20 -2.30 -0.25
C 1.13 -0.91 -0.86
C 0.12 0.02 -0.22
C 0.16 0.12 1.27
C -0.00 1.31 1.99
Br 3.00 0.30 1.89
N -1.27 -0.45 -0.29
C -2.06 0.68 -0.75
C -1.05 1.50 -1.54
O 0.16 1.30 -0.81
H 0.22 -2.78 -0.20
H 1.84 -2.94 -0.86
H 1.63 -2.26 0.74
H 0.85 -0.96 -1.92
H 2.10 -0.42 -0.79
H 0.29 -0.81 1.80
H -0.34 1.24 3.01
H -0.25 2.20 1.43
H 1.21 1.25 2.06
H -1.34 -1.26 -0.89
H -2.44 1.25 0.10
H -2.91 0.34 -1.34
H -1.26 2.57 -1.56
H -0.94 1.13 -2.56

Product (Å), at 77 kJ/mol:
C 1.23 -2.23 0.08
C 1.09 -0.94 -0.72
C -0.10 -0.08 -0.32
C -0.10 0.28 1.15
C 0.15 1.50 1.62
Br 3.75 0.41 1.94
N -1.37 -0.72 -0.63
C -2.29 0.41 -0.79
C -1.40 1.55 -1.33
O -0.06 1.11 -1.12
H 0.33 -2.83 0.03
H 2.06 -2.82 -0.31
H 1.45 -2.02 1.13
H 0.97 -1.16 -1.78
H 1.98 -0.33 -0.63
H -0.31 -0.54 1.83
H 0.13 1.71 2.68
H 0.36 2.32 0.94
H 2.37 0.68 1.73
H -1.27 -1.19 -1.52
H -2.70 0.68 0.17
H -3.10 0.15 -1.46
H -1.57 2.49 -0.80
H -1.53 1.71 -2.40

Changing bonds at start, saddle and product (Å; atoms numbered as listed): C4–Br6 1.96, 2.91, 3.93; C5–H19 1.09, 1.22, 2.37; Br6–H19 2.96, 2.03, 1.42